Retro-[3+2] cycloaddition, calculated (gas phase, electronic energies; products apart; ±0.6 kcal/mol)

barrier, reaction energy in kcal/mol
- NCCNC1SCNS1 → C=[NH+][S-].NCCNC=S: 25, 25
- C[C@H]1NO[C@H](Cl)O1 → C/C=[NH+]\[O-].O=CCl: 27, 20
- CN1OC(N)N([SiH2]F)P1 → CN=[PH]=N[SiH2]F.NC=O: 34, -16
- CC1=C[OH+][BH2-]C1N → C#CC.[NH2+]=C[BH2-]O: 49, 20